Isomers by computed energy, kcal/mol (gas phase, electronic energies; best shapes found; machine-learned potential, ±0.6 kcal/mol)

| isomer | energy |
|---|---|
| CO[SiH]1C=CC=CO1 | 0 |
| CO[SiH2]c1ccco1 | 33 |
| CO[SiH2]C=C=CC=O | 58 |
| CO[SiH]=C=CCC=O | 84 |

| isomer | energy |
|---|---|
| O[SiH2]OCc1ccccc1 | 0 |
| O[Si@H]1OCC2=CCC=C[C@H]21 | 10 |
| O[Si@H]1OCC2=CCC=C[C@@H]21 | 11 |
| C1=C[C@H]2CO[SiH2]O[C@@H]2C=C1 | 28 |
| C1=CCC2(C=C1)CO[SiH2]O2 | 29 |

| isomer | energy |
|---|---|
| CO[SiH2]NC(C)=O | 0 |
| CO[SiH2]OC(C)=N | 3 |
| C=C(O)N[SiH2]OC | 24 |

| isomer | energy |
|---|---|
| O=C1CCC[SiH2]1 | 0 |
| OC1=CCC[SiH2]1 | 3 |
| C=CC(=O)[SiH2]C | 11 |
| C=CC[SiH2]C=O | 21 |
| CCC[SiH]=C=O | 22 |

| isomer | energy |
|---|---|
| C=CCCCCC(=N)N | 0 |
| C=CCCCC=C(N)N | 9 |
| C=CCCC/C=C(/[NH-])[NH3+] | 54 |

| isomer | energy |
|---|---|
| OC1=NN=C=CC1 | 0 |
| C=C=NN=C=CO | 16 |
| C#C/N=N\C(=C)O | 19 |

| isomer | energy |
|---|---|
| C/[N+]([O-])=C/P(C)C | 0 |
| CON(C)/C=P/C | 18 |
| [CH]N(C)OP(C)C | 26 |
| [CH2-]/[N+](O)=C/P(C)C | 31 |

| isomer | energy |
|---|---|
| CO[SiH](C)N | 0 |
| CNC[SiH2]O | 32 |
| CO[SiH2]CN | 40 |
| CO[SiH-]C[NH3+] | 86 |

| isomer | energy |
|---|---|
| CS(=O)CO[SiH](O)CCO | 0 |
| CS(=O)(=O)CO[SiH2]CCO | 31 |
| C=S(=O)(O)CO[SiH2]CCO | 79 |
| CS(=O)(O)=CO[SiH2]CCO | 87 |

| isomer | energy |
|---|---|
| CN1C(=S)CCC1=S | 0 |
| C/N=C1/CCC(=S)S1 | 15 |
| CNC1=CCC(=S)S1 | 22 |
| C/N=C1/CC=C(S)S1 | 24 |
| C/N=C(\S)CC=C=S | 45 |
| CN=C=CCC(=S)S | 49 |
| C=N[C@]12CC[C@@]1(S)S2 | 52 |